Calculated reactions, lowest barriers found (electronic energies, gas phase; products apart; closed-shell steps only)

reaction, barrier, reaction energy (eV)
C=C1C(=O)C(C)(SSC)N1C -> C=C([N-]C)C(=O)/C(C)=[S+]/SC | 2.11 ± 0.09 | 1.74 ± 0.09
C=C1C(=O)C(C)(SSC)N1C -> C=C(SSC)C(=O)/C(C)=N/C | 2.48 ± 0.03 | -0.17 ± 0.03
C=C1C(=O)C(C)(SSC)N1C -> C=NC(=C)/C(O)=C(\C)SSC | 2.61 ± 0.04 | 0.14 ± 0.03
C=C1C(=O)C(C)(SSC)N1C -> C/N=C(\C)SSC.C=C=C=O | 3.03 ± 0.03 | 1.75 ± 0.03
C=C1C(=O)C(C)(SSC)N1C -> C=C(SSC)N(C)C(C)=C=O | 3.05 ± 0.03 | 0.50 ± 0.03
C=C(C)C(N)NOC -> C=C(C)/C=N/OC.N | 2.41 ± 0.02 | 0.03 ± 0.02
C=C(C)C(N)NOC -> C=C(C)C(=N)N.CO | 2.61 ± 0.02 | -1.39 ± 0.02
C=C(C)C(N)NOC -> C=C(C)C=N.CON | 2.65 ± 0.02 | 0.69 ± 0.02